Calculated reaction energies (gas phase, electronic energies; relative to separate molecules; ±2 kJ/mol)

reactant: N#C/C=C/CCl.O
product: N#CCC(O)CCl
reaction energy: -65 kJ/mol

reactant: N#C/C=C/CCl.O
product: N#CC(O)CCCl
reaction energy: -46 kJ/mol